Calculated reactions, lowest barriers found (electronic energies, gas phase; from a machine-learned potential, ±0.03 eV)

# C/C=C(C)\C(=C\C)CCN
→ C=C/C(C)=C(\CC)CCN: ΔE 0.01 eV, activation energy 1.72 eV  ([1,5] hydrogen shift)
→ CC1=C(CCN)[C@@H](C)[C@H]1C: ΔE 0.17 eV, activation energy 1.89 eV  (ring closure (ring of 4))